Calculated reactions (gas phase, electronic energies; products apart; closed-shell steps only)

C[S:3][S:2][CH2:1]c1ccc(N)cc1 → C[SH:3].Nc1ccc([CH:1]=[S:2])cc1 (loss of methanethiol): broken C1–H4, S2–S3; formed S3–H4; barrier 70.2 ± 0.8 kcal/mol; ΔE 23.6 ± 0.8 kcal/mol

Nc1ccc(C[S:3][S:2][CH3:1])cc1 → Nc1ccc(C[SH:3])cc1.[CH2:1]=[S:2] (fragmentation): broken C1–H4, S2–S3; formed S3–H4; barrier 72.9 ± 0.8 kcal/mol; ΔE 35.0 ± 0.8 kcal/mol

Nc1ccc(CSS[CH3:1])[cH:3][cH:2]1 → NC1=CC=C2CSS[CH2:1][CH:2]1[CH2:3]2 (rearrangement): broken C1–H4; formed C1–C2, C3–H4; barrier 78.7 ± 2.2 kcal/mol; ΔE 16.6 ± 0.8 kcal/mol

CSSCc1ccc([NH2:2])[cH:1]c1 → CSSCC1=C[CH2:1]C(=[NH:2])C=C1 (hydrogen shift): broken N2–H3; formed C1–H3; barrier 82.2 ± 0.8 kcal/mol; ΔE 28.2 ± 0.8 kcal/mol

CSSCc1c[cH:1]c(N)[cH:2]c1 → CSSCC1=C[CH2:1]C(N)=[C:2]=C1 (rearrangement): broken C2–H3; formed C1–H3; barrier 107.9 ± 0.8 kcal/mol; ΔE 72.1 ± 0.8 kcal/mol

* * *

CC(S)C(=O)[N:2](C#[CH:1])[N:3]=[CH2:4] → CC(S)C(=O)[N:2]=C=[CH2:1].[N:3]#[CH:4] (loss of hydrogen cyanide): broken N2–N3, C4–H5; formed C1–H5; barrier 36.5 ± 0.7 kcal/mol; ΔE -20.7 ± 0.7 kcal/mol

C=NN(C#[CH:1])C(=O)C(C)[SH:2] → C=NN1[C][CH2:1][S:2]C(C)C1=O (rearrangement): broken S2–H3; formed C1–S2, C1–H3; barrier 40.5 ± 0.8 kcal/mol; ΔE 3.9 ± 0.7 kcal/mol

C#C[N:1](C(C(C)S)=[O:4])[N:2]=[CH2:3] → C#C/[N:1]=C(\C(C)S)[OH:4].[N:2]#[CH:3] (loss of hydrogen cyanide): broken N1–N2, C3–H5; formed O4–H5; barrier 47.3 ± 0.7 kcal/mol; ΔE -8.4 ± 0.7 kcal/mol

C=NN(C#[CH:1])C(=O)[CH:2](C)S → C=N[N+](=C=[CH2:1])/C([O-])=[C:2](/C)S ([1,5] hydrogen shift): broken C2–H3; formed C1–H3; barrier 59.4 ± 0.8 kcal/mol; ΔE 49.0 ± 2.1 kcal/mol

C=NN(C#[CH:1])C(=O)[CH:2](C)[SH:3] → C=N[N+](=C=[CH:1][SH:3])/C([O-])=[CH:2]/C ([1,5] shift of a group): broken C2–S3; formed C1–S3; barrier 62.1 ± 2.1 kcal/mol; ΔE 41.8 ± 2.1 kcal/mol

* * *

CC1=C([SiH3])[C@]1(C)[C@H:1]([NH2:2])[OH:3] → CC1=C([SiH3])C1(C)[CH:1]=[O:3].[NH3:2] (loss of ammonia): broken C1–N2, O3–H4; formed N2–H4; barrier 40.3 ± 0.6 kcal/mol; ΔE 6.0 ± 0.6 kcal/mol

CC1=[C:1]([SiH3])[C@:2]1(C)[C@H:3](N)[OH:4] → CC1=[C:2](C)[CH:1]1[SiH3].N[CH:3]=[O:4] (fragmentation): broken C2–C3, O4–H5; formed C1–H5; barrier 45.3 ± 0.6 kcal/mol; ΔE 7.4 ± 0.6 kcal/mol

CC1=C([SiH3])[C@]1(C)[C@H:1]([NH2:2])[OH:3] → CC1=C([SiH3])C1(C)[CH:1]=[NH:2].[OH2:3] (loss of water): broken C1–O3, N2–H4; formed O3–H4; barrier 48.8 ± 0.6 kcal/mol; ΔE 10.0 ± 0.6 kcal/mol

C[C@@]1([C@@H](O)[NH2:3])[C:1](C)=[C:2]1[SiH3] → C[C@@]12[C@@H](O)[NH:3][C@:1]1(C)[C@H:2]2[SiH3] (rearrangement): broken N3–H4; formed C1–N3, C2–H4; barrier 62.2 ± 0.6 kcal/mol; ΔE -8.2 ± 0.6 kcal/mol